Isomers by computed energy, kcal/mol (electronic energies, gas phase; best shapes found)

O=C(F)C(=O)NBr  0.0
O=C(F)/C(Br)=[NH+]/[O-]  32.0 ± 0.5
O=C(F)/C(Br)=[NH+]\[O-]  39.3 ± 0.5
O=C(F)C1(Br)NO1  45.0 ± 0.5
F[C@]1(Br)O[C@]12NO2  80.5 ± 0.5
O[C@]1(F)N2O[C@@]21Br  81.1 ± 0.5

---

CSC1=C(Cl)C(=O)C1  0.0
C=C(SC)C(Cl)=C=O  10.5 ± 0.6
C=[S+]C(=C)/C(Cl)=C/[O-]  50.5 ± 2.1
C=C1C(Cl)=C(O)[S+]1[CH2-]  59.8 ± 0.6

---

NS[C@H]1CC[C@H](N)O1  0.0
CCC(OC=N)SN  7.0 ± 0.6
N=CCCC(O)SN  9.2 ± 0.6
NS/C=C\CC(N)O  11.3 ± 0.6
N/C=C/CC(O)SN  13.5 ± 0.6
N[C@H]1CC[C@H]([NH2+][S-])O1  15.1 ± 0.6

---

OC1=C/C(=N\C(F)Cl)C1  0.0
CC1(/N=C(\F)Cl)CC1=O  14.6 ± 0.6
O[C@@]12C[C@]1(/N=C(\F)Cl)C2  33.1 ± 0.6
O=C1CC(=[NH+][C-](F)Cl)C1  37.1 ± 0.6

---

NOC(=O)C#CCF  0.0
NOC(=C=C=O)CF  4.0 ± 0.6
[O-]C1=C(/C=C\F)[NH2+]O1  12.3 ± 0.6
NOC(O)=C=C=CF  31.4 ± 0.6

---

CC(=O)C(C)C(F)=S  0.0
C/C(O)=C(/C)C(F)=S  3.5 ± 0.6
CC(=O)/C(C)=C(\F)S  6.3 ± 0.6
CC1=C(F)SC1(C)O  15.8 ± 0.6
C=C(O)/C(C)=C(/F)S  18.2 ± 0.6
C[C@]1(C(F)=S)C[C@@H]1O  19.0 ± 0.6